Computed activation energies (gas phase, no zero-point energy; ±0.8 kcal/mol)

N#C[C@]1(ON)CCC[C@@:1]1([OH:2])[SH:3]>>N#CC1(ON)CCC[C:1]1=[S:3].[OH2:2]
broken C1–O2, S3–H4; formed O2–H4
barrier 37.3 kcal/mol

NO[C@:2]1(C#[N:1])CCC[C@:3]1(O)[SH:4]>>NO[C:2](=C=[NH:1])CCC[C:3](O)=[S:4]
broken C2–C3, S4–H5; formed N1–H5
barrier 50.9 kcal/mol

N#C[C@@]1(ON)CCC[C@:1]1([OH:2])[SH:3]>>N#CC1(ON)CCC[C:1]1=[O:2].[SH2:3]
broken C1–S3, O2–H4; formed S3–H4
barrier 52.5 kcal/mol

O[C@]1(S)CCC[C@@:2]1(C#[N:1])[O:3][NH2:4]>>OC1(S)CCC[C:2]1=C=[NH:1].[O:3]=[NH:4]
broken C2–O3, N4–H5; formed N1–H5
barrier 58.0 kcal/mol

NO[C@]1([C:2]#[N:1])CCC[C@]1(O)[SH:3]>>NO[C@]12CCC[C@]1(O)[S:3][C:2]2=[NH:1]
broken S3–H4; formed N1–H4, C2–S3
barrier 61.5 kcal/mol